Calculated relative energies of isomers, kcal/mol (gas phase, electronic energies; best shapes found; ±0.6 kcal/mol)

isomer,energy
CC1C=C(CCl)P1C,0.0
C[C@@H]1[C@H]2C[C@@]12P(C)Cl,3.3
C/C=C/C/C(Cl)=P/C,4.3
C/C=C/C/C(Cl)=P\C,6.7
C[C@@H]1[C@H]2C[C@@]2(Cl)P1C,8.5

isomer,energy
CC(/C=C(/N)F)C(O)=C=O,0.0
CC(COC#CO)C(=N)F,32.1
C/C=C/C(N)(F)OC#CO,33.4
C[C@@H]1[C@@H](OC#CO)[C@@]1(N)F,53.0

isomer,energy
C=C=C1CC=NN1C=C,0.0
C=C1CC=[N+]2N=CC[C-]12,0.2
C=C=C1C[C]NN1C=C,41.4

isomer,energy
C/C(N)=C1/SCNC1C,0.0
CC(=N)C(=S)C(C)CN,10.0
C/C=C(/SCN)C(C)=N,13.1

isomer,energy
ClCCc1ccccc1,0.0
ClCC=C1C=CCC=C1,28.1
ClC1CC12C=CCC=C2,41.9
ClCC[C@]12[C@@H]3[C@H]1C=C[C@@H]32,72.9
ClCCC1=C=CC=CC1,76.0

isomer,energy
Cc1cc(C(=O)Cl)co1,0.0
O=C(Cl)C1=CC=COC1,15.9
C=C1C=C(C(=O)Cl)CO1,17.1
C=C/C=C(\C=O)C(=O)Cl,22.4
O=C(Cl)C1=CO[C@@H]2C[C@H]12,27.6
O=CC(C(=O)Cl)C1C=C1,61.7